Isomers by computed energy, kcal/mol (gas phase, electronic energies; best shapes found; ±0.6 kcal/mol)

| isomer | energy |
|---|---|
| C1=CNC=NC1 | 0.0 |
| C1=CN=CNC1 | 1.3 |
| C1=NCC2CN12 | 19.9 |
| C1=NCN2CC12 | 22.0 |
| C1=C[NH2+]C=N[CH-]1 | 48.6 |

| isomer | energy |
|---|---|
| C/C=C(/CC)C(C)(C#N)OC | 0.0 |
| C/C=C(/CC)C(=C=NC)OC | 28.6 |
| [CH2-][N+]#C[C@]1(OC)[C@H](C)[C@H]1CC | 51.0 |

| isomer | energy |
|---|---|
| CC(NC=O)OSC(N)=S | 0.0 |
| C[C@H]1NS[C@@](N)(C=O)SO1 | 24.3 |
| C[C@H]1NSC(=N)[C@H](O)SO1 | 27.4 |
| C/C=N/SC(N)(C=O)SO | 34.4 |
| C[C@@H]1OS[C@@]2(N)SN1[C@@H]2O | 41.7 |

| isomer | energy |
|---|---|
| C/C=N/C(=N)C(C)/C=C\S | 0.0 |
| C/C=N/C(=N)C(C)CC=S | 0.0 |
| C/C=N/[C@]1(N)[C@H](C)[C@H]1C=S | 10.3 |

| isomer | energy |
|---|---|
| NCC(O)C(=S)NN | 0.0 |
| NC[C@H](O)[C@]1(N)NS1 | 8.4 |
| NCC(S)C1(O)NN1 | 26.1 |
| NCC(O)C1(S)NN1 | 27.6 |
| NC[C@H](O)[C@@]1([S-])N[NH2+]1 | 47.1 |

| isomer | energy |
|---|---|
| C=N[C@H]1C[C@]1(C)C=N | 0.0 |
| C/N=C/CC(C)=C=N | 0.2 |
| CC1=C([NH-])[N+](C)=CC1 | 6.1 |
| C/N=C/CC1(C)C=N1 | 16.0 |